Calculated reactions (gas phase, electronic energies; relative to separate molecules; closed-shell steps only; from a machine-learned potential)

reactant: O=[C:1]=C(C(=C=S)N=S)[CH:2]1[CH2:3][NH:4]1
product: O=[CH:1]/C(C(=C=S)N=S)=[CH:2]\[CH:3]=[NH:4]
bonds: broken C2-N4, C3-H5; formed C1-H5
barrier: 47.3 ± 2.1 kcal/mol


reactant: C/C(S)=[C:1]1/C[NH:2]1.NC(N)C1C[CH2:3]1
product: C/C(S)=[C:1](/C[NH2:2])[C@@H:3]1C[C@H]1C(N)N
bonds: broken C1-N2, C3-H4; formed C1-C3, N2-H4
barrier: 80.5 ± 0.8 kcal/mol